Isomers, calculated energies in kcal/mol (electronic energies, gas phase; best shapes found; from a machine-learned potential, ±0.4 kcal/mol)

CC(C)/C=C(\[O-])CO < CC(C)/C=C(/[O-])CO < CC(C)CC(=O)C[O-] < CC(C)C/C([O-])=C\O < C=C([O-])COC(C)C < [CH2-]OC(=O)CC(C)C < CC(C)COC[C-]=O
0.0, 2.1, 10.8, 13.5, 15.4, 34.5, 47.8

---

CN(C)[SiH](C)O < CO[SiH2]N(C)C < CNCO[SiH2]C < C[SiH2]ON(C)C
0.0, 24.7, 30.7, 62.3

---

[O-]/C(=C\C(F)(F)F)CO < [O-]/C(=C/O)CC(F)(F)F < O=C(C[O-])CC(F)(F)F < [CH2-]OC(=O)CC(F)(F)F < OC1([CH-]C(F)(F)F)CO1
0.0, 19.0, 19.1, 41.6, 47.8

---

CC(C)=C1C(=O)CCC1=O < C=C(C)C1C(=O)CCC1=O < C=C(C)C(=C=O)C(=O)CC < C=C(C)C(=C=O)/C(O)=C/C < CCC(=O)C(C=O)=C1CC1
0.0, 8.7, 20.4, 35.9, 42.8